Partners for COCOCC=O: lowest calculated barriers found (gas phase, electronic energies; relative to separate molecules; machine-learned potential)

| partner | products | barrier (kJ/mol) | reaction energy (kJ/mol) |
|---|---|---|---|
| formic acid | COCOCC(O)OC=O | 53 ± 2 | -43 ± 2 |
| ozone | COCOCC(=O)OOO | 76 ± 9 | -253 ± 2 |
| hydrogen bromide | COCOCC(O)Br | 98 ± 2 | -53 ± 2 |
| methanol | COCOCC(O)OC | 134 ± 2 | -51 ± 2 |
| pyridine | COCOC[C@@H]1O[C@H]2C=C[C@@H]1C=N2 | 166 ± 4 | 57 ± 4 |
| isoprene | C=CC(C)(C)O/C=C\OCOC | 177 ± 2 | -8 ± 2 |